Partners for N#Cc1ccc(CS)cc1: lowest computed barriers found (gas phase, electronic energies; relative to separate molecules; from a machine-learned potential, ±0.9 kcal/mol)

- vinyl alcohol → N=C(CC=O)c1ccc(CS)cc1 (barrier 24.1 kcal/mol, reaction energy -14.6 kcal/mol)
- methyl vinyl ether → CO[C@H]1C[C@@]2(CS)C=C[C@]1(C#N)C=C2 (barrier 39.4 kcal/mol, reaction energy +6.2 kcal/mol)
- hydrogen cyanide → N#C[C@@]12C=C[C@@](CS)(C=C1)N=C2 (barrier 44.6 kcal/mol, reaction energy +24.4 kcal/mol)
- methanol → COC(=N)c1ccc(CS)cc1 (barrier 50.8 kcal/mol, reaction energy -13.1 kcal/mol)
- phosphine → N=C(P)c1ccc(CS)cc1 (barrier 52.7 kcal/mol, reaction energy -6.2 kcal/mol)